Easiest reactions found, calculated (gas phase, no zero-point energy; products apart, ions in contact; closed-shell steps only; from a machine-learned potential)

From CC[Br+]COC

| product | reaction energy (kcal/mol) | barrier (kcal/mol) |
|---|---|---|
| CC[O+](C)CBr | -3 ± 1 | 33 ± 1 |
| Br.C=C.C=[O+]C | 26 ± 1 | 36 ± 1 |
| C[OH+]CC(C)Br | -15 ± 1 | 52 ± 1 |
| C.C=O.C[CH+]Br | 29 ± 1 | 65 ± 1 |

From C=CCC#CC1=NOC(C)O1

| product | reaction energy (kcal/mol) | barrier (kcal/mol) |
|---|---|---|
| C=CC=C=C=C1NOC(C)O1 | 18 ± 1 | 63 ± 1 |
| C=CC=C=C=C=NOC(C)O | 28 ± 1 | 76 ± 1 |
| C=CCC#C[C-]1NOC(C)=[O+]1 | 60 ± 2 | 77 ± 1 |
| C/C=C\C#CC1=NOC(C)O1 | -6 ± 1 | 85 ± 1 |

From C=CC(=S)C(C)N

| product | reaction energy (kcal/mol) | barrier (kcal/mol) |
|---|---|---|
| C/C=C1/SC1(C)N | 2 ± 1 | 56 ± 1 |
| CC=C=S.CC=N | 24 ± 1 | 61 ± 1 |
| C=CN.CC=C=S | 27 ± 1 | 64 ± 1 |
| C=C=C(S)C(C)N | 16 ± 1 | 65 ± 1 |

From N=C1CC(CF)O1

| product | reaction energy (kcal/mol) | barrier (kcal/mol) |
|---|---|---|
| C=CCF.N=C=O | -2 ± 1 | 54 ± 1 |
| C=C=N.O=CCF | 30 ± 1 | 59 ± 1 |
| N#CCC(O)CF | -14 ± 1 | 67 ± 1 |
| NC1=CC(CF)O1 | 16 ± 1 | 88 ± 1 |

From CCCN/C(N)=C(/F)C#CCl

| product | reaction energy (kcal/mol) | barrier (kcal/mol) |
|---|---|---|
| CCC/N=C(\N)C(F)=C=CCl | -9 ± 1 | 32 ± 1 |
| CCC/N=C(/[NH3+])C(F)=C=[C-]Cl | 42 ± 1 | 54 ± 1 |
| N[C@]1([C@@H](F)C#CCl)CCCN1 | -7 ± 1 | 80 ± 1 |
| CC[C@H]1N[C@H](N)[C@]1(F)C#CCl | 8 ± 1 | 84 ± 2 |

From C=C=C(COC)C(=O)CN

| product | reaction energy (kcal/mol) | barrier (kcal/mol) |
|---|---|---|
| COCC1=C(C)C(N)C1=O | -13 ± 1 | 57 ± 2 |
| C#C/C(COC)=C(/O)CN | 8 ± 1 | 90 ± 1 |